Lowest calculated barriers found (gas phase, no zero-point energy; reactants and products apart; closed-shell steps only)

From C/C=C/N(C)C.CCC1=COC1

| product | barrier (kcal/mol) | reaction energy (kcal/mol) | kind |
|---|---|---|---|
| CCC1=CO[C@@H]1[C@H](CC)N(C)C | 42.8 ± 0.8 | -22.0 ± 0.8 | addition |

From OC1=C[C@@H]2O[C@H](S)[C@H]1CS2

| product | barrier (kcal/mol) | reaction energy (kcal/mol) | kind |
|---|---|---|---|
| OC1=C[C@H](O)SC[C@@H]1C=S | 36.5 ± 0.7 | +5.0 ± 0.7 |  |
| O=CS.OC1=CCSC=C1 | 37.2 ± 0.7 | +11.2 ± 0.7 | retro-[4+2] cycloaddition |
| C=S.OC1=CC(S)OC=C1 | 41.0 ± 0.7 | +34.9 ± 0.7 | retro-[4+2] cycloaddition |
| OC1=CCSC(OC=S)C1 | 42.6 ± 0.7 | +0.6 ± 0.7 |  |
| O=C1C=CO[C@H](S)[C@H]1CS | 47.5 ± 0.7 | -4.7 ± 0.7 |  |

From C[C@H]1OC[C@@H](F)CO1

| product | barrier (kcal/mol) | reaction energy (kcal/mol) | kind |
|---|---|---|---|
| CC1OC=CCO1.F | 65.5 ± 0.6 | +9.5 ± 0.6 | loss of hydrogen fluoride |
| C=COCC(F)CO | 68.2 ± 0.6 | +17.5 ± 0.6 |  |
| C[C]OCC(F)CO | 70.2 ± 0.6 | +54.8 ± 0.6 |  |
| CC(=O)OCC(C)F | 89.9 ± 2.1 | -19.7 ± 0.6 |  |
| C=C(F)COC(C)O | 90.9 ± 0.6 | +9.9 ± 0.6 |  |

From C/C=C/C(=O)O.C=C1C(=C)P1S

| product | barrier (kcal/mol) | reaction energy (kcal/mol) | kind |
|---|---|---|---|
| C[C@@H]1CC2=C(C[C@H]1C(=O)O)P2S | 18.8 ± 0.9 | -44.6 ± 0.8 | [4+2] cycloaddition |
| C=C1C(COC(=O)/C=C/C)P1S | 30.3 ± 0.8 | -21.7 ± 0.8 | addition |
| C=C[C@@H](C[C@H]1C(=C)P1S)C(=O)O | 31.4 ± 0.9 | -26.8 ± 0.8 | addition |
| C=C1C(=C)P1SC(O)(O)/C=C/C | 35.3 ± 0.9 | +7.5 ± 0.8 | addition |
| C/C=C/C1(O)CC2=C(CO1)P2S | 38.5 ± 0.9 | -7.2 ± 0.8 | [4+2] cycloaddition |

From ON1N=CN1OP

| product | barrier (kcal/mol) | reaction energy (kcal/mol) | kind |
|---|---|---|---|
| O/N=N/C=N/OP | 3.6 ± 0.5 | -40.7 ± 0.5 | ring opening |

From Cl[SiH2]Cc1ccccc1.[CH2-][S+](C)C

| product | barrier (kcal/mol) | reaction energy (kcal/mol) | kind |
|---|---|---|---|
| C[S+](C)CC1C=C[CH-]C(C[SiH2]Cl)=C1 | 30.6 ± 0.9 | +21.9 ± 0.9 | addition |
| [CH2-][S+](C)CC1C=CCC=C1C[SiH2]Cl | 74.6 ± 0.9 | +10.9 ± 0.9 | addition |

From N[C@]12CC[C@H]1CC2

| product | barrier (kcal/mol) | reaction energy (kcal/mol) | kind |
|---|---|---|---|
| CCC1CCC1=N | 60.5 ± 2.1 | -12.0 ± 0.5 |  |
| N=C1CCCCC1 | 72.2 ± 0.5 | -35.8 ± 0.5 |  |
| C1=C2CCC2C1.N | 77.2 ± 0.5 | +44.1 ± 0.5 | loss of ammonia |

From C[SiH2]/C(S)=C/SC

| product | barrier (kcal/mol) | reaction energy (kcal/mol) | kind |
|---|---|---|---|
| C.C[SiH2]C(=S)C=S | 59.8 ± 0.5 | +19.9 ± 0.5 | loss of methane |

From CCC(C)(F)N(C)CN

| product | barrier (kcal/mol) | reaction energy (kcal/mol) | kind |
|---|---|---|---|
| C/C=C(/C)N(C)CN.F | 32.2 ± 0.6 | +17.8 ± 0.6 | loss of hydrogen fluoride |
| C=C(CC)N(C)CN.F | 35.6 ± 0.6 | +14.8 ± 0.6 | loss of hydrogen fluoride |
| C=N.CCC(C)(F)NC | 57.3 ± 0.6 | +15.4 ± 0.6 |  |
| [CH2-][NH+](CN)C(C)(F)CC | 84.3 ± 0.6 | +60.8 ± 0.6 | [1,2] hydrogen shift |

From CC(C)(F)C#CN=O

| product | barrier (kcal/mol) | reaction energy (kcal/mol) | kind |
|---|---|---|---|
| C[C@@]1(F)C[C@H]1C#[N+][O-] | 40.5 ± 0.6 | -22.2 ± 0.6 |  |
| C/C(F)=C(/C)C#[N+][O-] | 41.7 ± 0.6 | -35.3 ± 0.6 | [1,2] shift of a group |
| CC(C)=C=C(F)N=O | 58.9 ± 0.6 | -6.0 ± 0.6 | [1,3] shift of a group |
| C=C(C)C#CN=O.F | 60.6 ± 0.6 | +11.5 ± 0.6 | loss of hydrogen fluoride |
| CC(C)=C(F)C#[N+][O-] | 61.2 ± 2.1 | -30.6 ± 0.6 | [1,2] shift of a group |
| CC1(F)CC1=C=NO | 66.4 ± 0.6 | -2.9 ± 0.6 |  |
| CC(C)(F)C(=O)C#N | 67.6 ± 0.6 | -87.1 ± 0.6 | [1,3] shift of a group |

From C=C[C@@](C)(N)[C@@](N)(N=C)OC

| product | barrier (kcal/mol) | reaction energy (kcal/mol) | kind |
|---|---|---|---|
| C=CC(C)(N)C(=N)N=C.CO | 53.4 ± 0.8 | +14.6 ± 0.8 | loss of methanol |
| C#N.C=CC(C)(N)[C-]([NH3+])OC | 78.7 ± 0.8 | +59.2 ± 0.8 | loss of hydrogen cyanide |
| C=CC(C)N.C=NC(=N)OC | 96.3 ± 0.8 | +11.2 ± 0.8 |  |
| C=C.C=NC(N)(OC)C(C)=N | 113.2 ± 0.8 | +19.3 ± 0.8 | loss of ethylene |

From C[C@@H]1C[C@]2(CN1)CO2

| product | barrier (kcal/mol) | reaction energy (kcal/mol) | kind |
|---|---|---|---|
| C[C@@H]1C[C@H](C=O)CN1 | 58.3 ± 2.1 | -21.1 ± 0.6 |  |
| C[C@@H]1C[C@@H]2CO[C@@H]2N1 | 62.1 ± 0.6 | -5.5 ± 0.6 |  |
| CC1CC(CO)=CN1 | 62.5 ± 0.6 | -14.7 ± 0.6 |  |
| C[C@@H]1[CH-][C@]2(C[NH2+]1)CO2 | 71.9 ± 0.6 | +64.3 ± 0.6 | hydrogen shift |
| C/C=N/CC1(C)CO1 | 78.9 ± 2.1 | +6.6 ± 0.6 |  |
| C=N[C@H](C)C[C@@H]1CO1 | 112.3 ± 0.6 | +13.9 ± 0.6 |  |